Addition: 6 computed examples (electronic energies, gas phase; relative to separate molecules; ±4 kJ/mol)

(barrier, reaction energy; kJ/mol)
- CC(=O)OP.N=C1CC1 → CC(O)(NC1=CC1)OP: 176, +57
- CC#CC1=NOS1.CCC#CCO → CC#CC1(C(=C=CO)CC)NOS1: 157, -16
- C/C(N)=C(\S)Br.CNOC(N)=S → CNO[C@@](N)(S)[C@](S)(Br)C(C)=N: 141, +19
- C=CCC(N)=O.CC(CBr)N=O → C=CCC(N)(O)O/N=C(\C)CBr: 106, -75
- CN(C)C1=CC1.O=NC1CCS1 → CN(C)C1=C[C@@H]1ON[C@@H]1CCS1: 59, -109
- N/N=C(/O)CF.N=CC#CSN → NSC#CC(N)N(N)/C(O)=C/F: 148, -2